Computed reactant, transition state and product (electronic energies, gas phase; machine-learned potential, ±0.6 kcal/mol)

CC1C=C=C(SON=O)CN1 → CC1C=C(N=O)C(=S=O)CN1 ([1,4] shift of a group)

Reactant (Å):
C -2.24 1.39 -0.51
C -1.35 0.30 0.07
C -0.55 -0.30 -1.10
C 0.72 -0.58 -0.86
C 1.47 -0.14 0.15
S 2.54 -1.06 1.16
O 2.05 -2.60 0.85
N 2.82 -3.15 -0.36
O 2.46 -4.22 -0.59
C 0.90 1.17 0.69
N -0.47 0.85 1.10
H -2.84 1.84 0.28
H -1.62 2.18 -0.95
H -2.89 0.99 -1.28
H -1.97 -0.45 0.56
H -1.01 -0.27 -2.08
H 0.90 1.93 -0.09
H 1.44 1.55 1.56
H -0.41 0.22 1.89

Transition state (Å), 5.6 kcal/mol above it:
C -2.12 1.35 -0.58
C -1.35 0.26 0.18
C -0.56 -0.55 -0.85
C 0.71 -0.85 -0.58
C 1.42 -0.27 0.43
S 2.57 -1.13 1.31
O 2.24 -2.60 0.82
N 2.54 -2.47 -1.00
O 2.23 -3.44 -1.49
C 0.90 1.10 0.81
N -0.50 0.87 1.20
H -2.73 1.92 0.11
H -1.42 2.03 -1.06
H -2.75 0.91 -1.34
H -2.07 -0.38 0.70
H -1.03 -0.72 -1.82
H 0.94 1.78 -0.04
H 1.43 1.54 1.65
H -0.49 0.29 2.03

Product (Å), at -44.6 kcal/mol:
C -1.68 1.45 -0.82
C -1.31 0.27 0.08
C -0.56 -0.77 -0.71
C 0.71 -1.11 -0.43
C 1.44 -0.42 0.61
S 2.76 -0.95 1.41
O 3.23 -2.29 1.01
N 1.45 -2.03 -1.29
O 0.76 -2.87 -1.81
C 0.83 0.88 1.07
N -0.61 0.73 1.28
H -2.30 2.14 -0.27
H -0.78 1.97 -1.15
H -2.22 1.11 -1.70
H -2.24 -0.19 0.42
H -1.05 -1.24 -1.55
H 0.99 1.65 0.31
H 1.29 1.24 1.99
H -0.76 0.07 2.03

Bond lengths, start to saddle to product (Å; atoms in order): O7–N8 1.54, 1.85, 2.92; C4–N8 3.36, 2.48, 1.46


COCCC(N)C(=O)O → COCCC1NC1(O)O

Reactant (Å):
C -0.25 -0.37 -1.35
C 1.09 -0.15 -0.64
N 0.02 -0.70 -2.74
C -1.10 0.88 -1.21
O -0.97 1.87 -1.89
O -2.01 0.79 -0.22
C 0.96 0.16 0.84
O 0.34 -0.94 1.47
C 0.11 -0.68 2.83
H -0.77 -1.20 -0.87
H 1.61 0.68 -1.13
H 1.68 -1.05 -0.78
H 0.33 0.13 -3.22
H -0.84 -0.99 -3.20
H -2.47 1.64 -0.20
H 1.95 0.34 1.27
H 0.37 1.07 1.00
H 1.04 -0.47 3.36
H -0.57 0.16 2.96
H -0.35 -1.58 3.26

Transition state (Å), 68.1 kcal/mol above it:
C -0.26 -0.44 -1.21
C 1.11 -0.22 -0.60
N -0.24 -0.45 -2.68
C -1.13 0.73 -1.29
O -0.75 1.77 -1.99
O -2.33 0.76 -0.75
C 1.05 0.11 0.88
O 0.45 -0.97 1.55
C 0.33 -0.72 2.93
H -0.78 -1.27 -0.74
H 1.60 0.60 -1.13
H 1.69 -1.12 -0.76
H -0.27 1.11 -2.70
H -0.89 -1.13 -3.05
H -2.81 1.51 -1.14
H 2.05 0.29 1.27
H 0.46 1.02 1.04
H 1.32 -0.55 3.39
H -0.29 0.16 3.12
H -0.12 -1.59 3.39

Product (Å), at 34.2 kcal/mol:
C -0.36 -0.50 -1.03
C 1.05 -0.29 -0.57
N -0.61 -0.40 -2.51
C -1.16 0.58 -1.61
O -0.68 1.86 -1.79
O -2.51 0.58 -1.33
C 1.11 0.08 0.89
O 0.60 -1.01 1.65
C 0.57 -0.71 3.02
H -0.92 -1.27 -0.51
H 1.50 0.50 -1.16
H 1.63 -1.20 -0.74
H -0.11 1.82 -2.56
H -1.33 -1.06 -2.78
H -2.91 1.25 -1.89
H 2.14 0.29 1.19
H 0.50 0.97 1.08
H 1.58 -0.49 3.40
H -0.07 0.16 3.22
H 0.18 -1.57 3.54

Changing bonds at start, saddle and product (Å; atoms numbered as listed): N3–H13 1.01, 1.56, 2.28; N3–C4 2.47, 2.03, 1.44; O5–H13 2.55, 1.08, 0.96


NC(=O)CC(N)C1CC1 → N=C(O)CC(N)C1CC1 ([1,3] hydrogen shift)

Reactant (Å):
C 0.08 -0.52 -0.36
C -0.97 0.56 -0.11
N 1.18 0.06 -1.12
C 0.55 -1.06 0.97
C 1.95 -1.57 1.19
C 1.50 -0.28 1.83
C -1.68 1.02 -1.36
N -2.78 1.79 -1.14
O -1.32 0.73 -2.49
H -0.41 -1.34 -0.91
H -0.48 1.42 0.35
H -1.71 0.19 0.61
H 0.79 0.43 -1.98
H 1.83 -0.66 -1.39
H -0.22 -1.61 1.50
H 2.08 -2.43 1.82
H 2.66 -1.48 0.38
H 1.90 0.63 1.40
H 1.34 -0.26 2.89
H -3.07 2.04 -0.21
H -3.27 2.16 -1.93

Transition state (Å), 45.9 kcal/mol above it:
C 0.02 -0.51 -0.31
C -0.99 0.58 0.04
N 1.08 0.08 -1.12
C 0.56 -1.09 0.98
C 1.97 -1.58 1.11
C 1.54 -0.31 1.81
C -1.76 1.12 -1.13
N -2.82 1.87 -1.14
O -1.44 0.91 -2.36
H -0.52 -1.30 -0.85
H -0.46 1.42 0.50
H -1.71 0.21 0.77
H 0.66 0.49 -1.94
H 1.70 -0.65 -1.45
H -0.18 -1.66 1.53
H 2.14 -2.46 1.70
H 2.64 -1.46 0.27
H 1.91 0.61 1.38
H 1.44 -0.33 2.88
H -3.31 2.20 -0.32
H -2.51 1.66 -2.41

Product (Å), at 12.5 kcal/mol:
C -0.07 -0.43 -0.24
C -0.90 0.83 0.03
N 1.01 -0.11 -1.17
C 0.48 -0.94 1.07
C 1.82 -1.60 1.17
C 1.62 -0.23 1.74
C -1.82 1.21 -1.10
N -3.08 1.12 -1.16
O -1.14 1.68 -2.18
H -0.75 -1.19 -0.64
H -0.21 1.66 0.23
H -1.51 0.67 0.92
H 0.65 0.42 -1.95
H 1.40 -0.96 -1.55
H -0.28 -1.33 1.73
H 1.92 -2.43 1.85
H 2.43 -1.67 0.28
H 2.07 0.59 1.20
H 1.59 -0.12 2.82
H -3.46 0.76 -0.29
H -1.81 1.87 -2.84

Bond lengths, start to saddle to product (Å; atoms in order): N8–H21 1.00, 1.32, 2.23; O9–H21 2.48, 1.31, 0.97